Calculated relative energies of isomers, kJ/mol (gas phase, no zero-point energy; best shapes found; ±3 kJ/mol)

C=C1BC(F)[B-]2(C)C[S+]12  0
C[B-]12C[S+]1C21BC(F)C1  63
BC(F)/C=C1/[S+]2C[B-]12C  86
C[BH-]1C=[S+]C12BC(F)C2  202

C[Se]CCC(O)F  0
C[Se](=O)CCCF  154
C[Se+](O)[CH-]CCF  234
[CH2-][Se+](O)CCCF  238
[CH2-][Se+](C)OCCF  272

O=CNCC(=O)C1CC1  0
N=C(COC=O)C1CC1  59
O=COC1(C2CC2)CN1  131

CCC[C@](C)(SC)[C@H](C)F  0
CCCC(C)(C)C(F)SC  2
CCCC(F)C(C)(C)SC  6

C=CC1=CC=N/C1=N/C  0
C=CC=C=CN=C=NC  119
C/C=C\C#CN=C=NC  121
C#C/C=C\CN=C=NC  127
C=C/C=C/C1N=C1N=C  153

CC1=NC=NC1(C)O  0
C=C1N=CNC1(C)O  4
CC1(O)C/C1=N/C=N  191